Addition, calculated reaction energy and barrier (gas phase, no zero-point energy; relative to separate molecules; closed-shell steps only; from a machine-learned potential)

(reaction energy, barrier; eV)
- NNCC1=CC1.OC/C(O)=N/S → NNCC1(C(O)(CO)N=S)CC1: -1.13 ± 0.09, 0.53 ± 0.04
- O=C(O)C#CO.S=C=C1C=CC1 → O=C=C(C(=O)O)C1CC(=C=S)C1: -2.89 ± 0.04, 0.58 ± 0.04
- CC#CC(C)=S.NC1=CCC1Br → CC(S)=C=C(C)[C@@H]1C[C@@H](Br)C1=N: -1.06 ± 0.04, 0.58 ± 0.04
- NCC=C=S.O=NC1C=CO1 → NC/C=C(/[S-])[C@@H]1C=[O+][C@H]1N=O: 0.65 ± 0.09, 1.07 ± 0.03
- C#CC=C=NC.C1=CC12C[SiH2]2 → C/N=C\C=C=C[SiH]1CC12C=C2: -1.76 ± 0.03, 1.34 ± 0.04
- CCNC(=O)F.CP(O)C#CN → CCNC(O)(F)C(=C=N)P(C)O: -0.27 ± 0.04, 1.43 ± 0.04
- C#CSNC.CC(F)C(O)=S → C=C(SNC)S/C(O)=C(/C)F: -1.14 ± 0.03, 1.65 ± 0.03
- C/C=C(/Cl)CN.CC(F)C=O → CCC(Cl)(CN)O/C=C(\C)F: -0.47 ± 0.03, 1.69 ± 0.03
- ClC1N=NCN1.OC1=COO1 → O[C@@H]1OO[C@H]1N1CNC(Cl)=N1: -1.67 ± 0.03, 1.77 ± 0.03
- C/N=C(/O)Cl.C1=C2NOC2=CS1 → C=N[C@@](O)(Cl)[C@]12CSC=C1NO2: -0.28 ± 0.04, 1.89 ± 0.04
- N=C1CCSC1.NCSN=O → NCSN(O)NC1=CCSC1: 0.56 ± 0.03, 1.92 ± 0.03
- BC1CC1=N.C=NP(C)CC → BC1C=C1NCNP(C)CC: -0.21 ± 0.03, 1.97 ± 0.03
- C#CCC(C)S.C1[SiH2]P1 → C=C(C[C@@H](C)S)[Si@@H]1CP1: -1.85 ± 0.03, 2.03 ± 0.03
- F/C=C/CNS.O=C=CSC=S → O=C[C@@H](SC=S)[C@@H](F)/C=C\NS: -1.23 ± 0.04, 2.06 ± 0.04
- CP(CS)SS.S=C1CCCN1 → [S-]C1(CP(CS)SS)CCC[NH2+]1: 0.64 ± 0.04, 3.02 ± 0.04
- C=COSCC.CN1CCC1 → CCSOCCC1CCN1C: -1.11 ± 0.03, 4.02 ± 0.03